Isomers, calculated energies in eV (electronic energies, gas phase; best shapes found; machine-learned potential, ±0.018 eV)

isomer,energy
[NH+]#CCC(=O)O,0.00
N=C=CC(O)=[OH+],0.01
N#CCC(O)=[OH+],0.23
N#CCC(=O)[OH2+],1.16

---

isomer,energy
C/[NH+]=C1/CS1,0.00
CSCC#[NH+],0.41
C[SH+]CC#N,0.57
C=C=[NH+]SC,1.28
C=[S+]C[C]N,2.24

---

isomer,energy
CCC(=O)C(F)P,0.00
CC/C(O)=C(\F)P,0.35
CC/C(=C\F)OP,0.38
C/C=C(\O)C(F)P,0.44
C/C=C(/O)C(F)P,0.49
CC[C@@]1(O)P[C@H]1F,0.57

---

isomer,energy
N#CCC[NH3+],0.00
N=C1CC[NH2+]1,0.69
[NH+]#CCCN,0.74
N=C=CC[NH3+],0.75